Isomers, calculated energies in kcal/mol (gas phase, no zero-point energy; best shapes found)

C=C/C=C/Cl < CC=C=CCl < C#CC(C)Cl < CC1C=C1Cl
0.0, 15.2 ± 0.3, 15.7 ± 0.3, 35.4 ± 0.4

COc1ccc(C)o1 < C=C1C=CC(OC)O1 < C=C=CCC(=O)OC < C=C1CC1C(=O)OC < C=C=C/C=C(\O)OC < C#C[C@@H]1C[C@@H](OC)O1
0.0, 11.7 ± 0.3, 13.0 ± 0.3, 16.8 ± 0.3, 34.3 ± 0.3, 51.2 ± 0.3

CC(=O)O/C=C/C(C)(C)C#N < CC(=O)O/C(C#N)=C/C(C)C < CC(=O)OC1=CC(C)(C)C1=N < CC1(C)C2=C3O[C@@](C)(N2)O[C@H]31
0.0, 2.5 ± 0.8, 19.2 ± 0.8, 85.3 ± 0.8

C=CC/C=C1\CCC(=N)O1 < NC(=O)C/C=C1\C[C@@H]2C[C@H]12 < C=CCC=C=CCC(N)=O
0.0, 9.9 ± 0.7, 10.4 ± 0.7

C#CN(C)C(N)=O < C=C=NC(=N)OC < C#C/N=C(\N)OC
0.0, 12.7 ± 0.5, 14.4 ± 0.5

C[C@H]1CS[C@@H]2S[C@]2(C)C1 < CC1=C[C@@H](C)CS[C@@H]1S < C/C(C=S)=C/C(C)CS < CC1=CC(C)C[SH+]C1[S-]
0.0, 2.1 ± 0.6, 16.9 ± 0.6, 41.3 ± 0.6